Computed reactions, easiest found (electronic energies, gas phase; products apart; machine-learned potential)

Start: C=C[C@H](C(=C)C)[C@H](O)S

| product | barrier (eV) | reaction energy (eV) |
|---|---|---|
| C=C(C)/C=C/C.O=CS | 1.75 ± 0.03 | 0.12 ± 0.03 |
| C=CC(C=S)C(=C)C.O | 1.76 ± 0.03 | 0.56 ± 0.03 |
| C=CC(C=O)C(=C)C.S | 2.10 ± 0.03 | 0.52 ± 0.03 |
| C=C(C)[C@H]1[C@@H](C)S[C@H]1O | 2.47 ± 0.09 | -0.19 ± 0.03 |
| C=C/C(=C\O)C(=C)C.S | 2.53 ± 0.03 | 0.62 ± 0.03 |
| C=CCC(=C)C.OC=S | 3.06 ± 0.03 | 0.43 ± 0.03 |